Calculated barriers (gas phase, no zero-point energy; relative to separate molecules)

# CC1(C#CBr)CC1=S
- C=C1SC1(C)C#CBr: Ea = 21.6 ± 0.6 kcal/mol
# FC1=N[SiH2]1.O=c1ooo[nH]cc1Cl
- O=C1OOC(F)=N[SiH2]C1(Cl)/C=[NH+]\[O-]: Ea = 11.0 ± 2.2 kcal/mol
- O=[NH+]/C=C(/Cl)[C@@H](O[O-])O[Si@H]1N=C1F: Ea = 17.5 ± 1.0 kcal/mol